Calculated reaction energies (electronic energies, gas phase; reactants and products apart; closed-shell steps only; machine-learned potential, ±0.8 kcal/mol)

{"reactant": "CN[C@@H](/N=C/N)O[C@H](F)Cl", "reactions_kcal_mol": [{"product": "CN/C=N/CN.O=C(F)Cl", "reaction_energy": 7}, {"product": "CN[C@@H](NC=N)O[C@H](F)Cl", "reaction_energy": 1, "type": "[1,3] hydrogen shift"}]}

* * *

{"reactant": "CC1(F)OOO1.CCB(N)CO", "reactions_kcal_mol": [{"product": "CC(=O)F.CC[B-]1(CO)[NH2+]OO1", "reaction_energy": -35}]}

* * *

{"reactant": "N#C[C@H]1C=C[C@@H](C2CC2)C=C1", "reactions_kcal_mol": [{"product": "C=CC[C@H]1C=C[C@@H](C#N)C=C1", "reaction_energy": -5}, {"product": "C1=CC1.N#CC1C=CC=CC1", "reaction_energy": 51}, {"product": "C=C(C)[C@H]1C=C[C@@H](C#N)C=C1", "reaction_energy": -7}]}

* * *

{"reactant": "N=CSO.O=NC1=COC1", "reactions_kcal_mol": [{"product": "O=S=CNC1OC/C1=N\\O", "reaction_energy": -42, "type": "addition"}, {"product": "[O-]/N=C1\\COC1/[NH+]=C/SO", "reaction_energy": 9, "type": "addition"}, {"product": "O=NC1=COC1NCSO", "reaction_energy": -14, "type": "addition"}]}